Calculated barriers for different R in [R]C=NC with formic acid (addition) (gas phase, electronic energies; relative to separate molecules; lowest routes found; machine-learned potential, ±0.6 kcal/mol)

R = chloromethyl: C/N=C/CCl.O=CO → CNC(CCl)OC=O

barrier relative to R = H, reaction energy (kcal/mol)
- H  0.0  -16.0
- cyanomethyl  0.8  -14.7
- chloromethyl  3.0  -12.9
- acetyl  3.8  -11.1
- mercapto  5.1  -8.1
- trifluoromethoxy  10.2  -11.3
(R = H: 6.8 kcal/mol)